Calculated reactions (gas phase, electronic energies; relative to separate molecules; closed-shell steps only; ±4 kJ/mol)

CC(=S)C1CO1.O=C1CNN1F

| product | barrier (kJ/mol) | kind |
|---|---|---|
| C=C(SO[C@H]1CNN1F)[C@H]1CO1 | 206 | addition |